Loss of formaldehyde: 7 computed examples (gas phase, electronic energies; products apart; closed-shell steps only; ±0.6 kcal/mol)

barrier, reaction energy in kcal/mol
CO/C=N/N(CO)COO → C=O.CO/C=N/NCOO: 43.7, +17.5
CC(C)(C#CCl)CO → C=O.CC(C)=C=CCl: 46.0, +13.5
COC/C(=C\CN)OC → C=C(CCN)OC.C=O: 49.6, +5.3
CO[C@@H]1C=CCC[C@H]1S → C=O.SC1C=CCCC1: 51.3, +10.7
CC(=C=C(C)C(C)N)CO → C=O.CC=C=C(C)C(C)N: 85.5, +21.2
CC(C)[C@@H]1C=CCC[C@H]1CO → C=O.CC(C)C1C=CCCC1: 91.4, +18.6
OCC[C@@H]1CCC=C[C@@H]1CCl → C=O.C[C@@H]1CCC=C[C@@H]1CCl: 91.9, +16.5